Lowest calculated barriers found (gas phase, no zero-point energy; reactants and products apart)

Start: C#C/C=C\COC(C=C)C(C)(C)C

| product | barrier (kJ/mol) | reaction energy (kJ/mol) |
|---|---|---|
| C=C=C/C=C/OC(C=C)C(C)(C)C | 193 ± 2 | -19 ± 2 |

Start: C[C@@]1(S)O[C@H]1C(=O)O

| product | barrier (kJ/mol) | reaction energy (kJ/mol) |
|---|---|---|
| CC(=S)C(O)C(=O)O | 159 ± 2 | -62 ± 2 |
| CC(=S)OC=C(O)O | 201 ± 2 | 34 ± 2 |
| CC(=[SH+])O/C=C(/[O-])O | 203 ± 2 | 152 ± 2 |
| CC(=S)OCC(=O)O | 207 ± 9 | -74 ± 2 |
| C=C(S)OC=C(O)O | 219 ± 2 | 102 ± 2 |
| CC(=O)C(S)C(=O)O | 224 ± 9 | -98 ± 2 |
| C=C(S)C(O)C(=O)O | 232 ± 3 | -41 ± 2 |
| C.O=C(O)C1OC1=S | 417 ± 2 | 83 ± 2 |

Start: C1=COCSN=1.N#C/C(Cl)=C\O

| product | barrier (kJ/mol) | reaction energy (kJ/mol) |
|---|---|---|
| N#CC(Cl)(C=O)C1=COCSN1 | 5 ± 4 | -236 ± 4 |

Start: C=NC(C)(CS)CON

| product | barrier (kJ/mol) | reaction energy (kJ/mol) |
|---|---|---|
| CC1(CON)CSCN1 | 155 ± 3 | -73 ± 3 |
| C/N=C(\C)CON.C=S | 185 ± 3 | 109 ± 3 |
| C/N=C(/C)CON.C=S | 187 ± 3 | 115 ± 3 |
| CC1(CS)CONCN1 | 202 ± 3 | -61 ± 3 |
| C=C(CS)CON.C=N | 294 ± 3 | 99 ± 3 |

Start: C=CCOC/C=C/B(O)O

| product | barrier (kJ/mol) | reaction energy (kJ/mol) |
|---|---|---|
| C=CC.O=C/C=C/B(O)O | 183 ± 3 | -3 ± 3 |
| C=CC=O.C=CCB(O)O | 191 ± 3 | -5 ± 3 |
| OB(O)[C@H]1[C@@H]2COC[C@H]1C2 | 308 ± 3 | -47 ± 3 |

Start: NC1NCOC=C1S

| product | barrier (kJ/mol) | reaction energy (kJ/mol) |
|---|---|---|
| C=N[C@@H](N)[C@H](S)C=O | 225 ± 2 | 35 ± 2 |
| NC1NCOCC1=S | 278 ± 2 | 19 ± 2 |